Calculated reaction energies (electronic energies, gas phase; reactants and products apart; closed-shell steps only; from a machine-learned potential)

Reactant: COC(=O)CN=C=O.CS
Product: COC(=O)CNC(=O)SC
Reaction energy: -22.5 ± 0.7 kcal/mol

Reactant: COC(=O)CN=C=O.CS
Product: COC(O)(CN=C=O)SC
Reaction energy: 3.6 ± 0.7 kcal/mol

Reactant: COC(=O)CN=C=O.CS
Product: COC(=O)C/N=C(/O)SC
Reaction energy: -4.0 ± 0.7 kcal/mol

Reactant: COC(=O)CN=C=O.CS
Product: CO.CSC(=O)CN=C=O
Reaction energy: 5.8 ± 0.7 kcal/mol

Reactant: COC(=O)CN=C=O.CS
Product: COC(=O)CN([C]O)SC
Reaction energy: 35.2 ± 0.7 kcal/mol

Reactant: COC(=O)CN=C=O.CS
Product: COC(=O)CN(C)C(=O)S
Reaction energy: -15.1 ± 0.7 kcal/mol

Reactant: C1=CCC=C1.O=C=NCCCO
Product: O=C(/N=C\CCO)C1CC=CC1
Reaction energy: -8.7 ± 0.8 kcal/mol

Reactant: C1=CCC=C1.O=C=NCCCO
Product: O=C=NCC[C@H](O)[C@H]1C=CCC1
Reaction energy: -21.5 ± 0.8 kcal/mol

Reactant: C[Si](C)(C)CN=C=O.P
Product: C[Si](C)(C)CNC(=O)P
Reaction energy: -15.5 ± 0.6 kcal/mol

Reactant: C[Si](C)(C)CN=C=O.P
Product: C[Si](C)(C)CN(P)C=O
Reaction energy: -18.6 ± 0.6 kcal/mol

Reactant: C[Si](C)(C)CN=C=O.P
Product: C[Si](C)(C)C/N=C(/O)P
Reaction energy: -4.6 ± 0.6 kcal/mol

Reactant: C[Si](C)(C)CN=C=O.P
Product: C[Si](C)(C)C/N=C/OP
Reaction energy: -6.4 ± 0.6 kcal/mol

Reactant: O=NC(=S)CO.SC1C=NCO1
Product: O=N[C@](S)(CO)S[C@@H]1C=NCO1
Reaction energy: -23.2 ± 2.2 kcal/mol

Reactant: NC(=O)P1CC1
Product: NC1=PCCO1
Reaction energy: 8.3 ± 0.4 kcal/mol

Reactant: NC(=O)P1CC1
Product: N=C(O)P1CC1
Reaction energy: 13.1 ± 0.4 kcal/mol

Reactant: NC(=O)P1CC1
Product: C=C/P=C(/N)O
Reaction energy: 21.5 ± 0.4 kcal/mol

Reactant: NC(=O)P1CC1
Product: C1CP1.N=C=O
Reaction energy: 18.7 ± 0.4 kcal/mol

Reactant: C/C=C1/C(S)=NCC1C
Product: C/C=C1/C(=S)NCC1C
Reaction energy: -10.6 ± 0.6 kcal/mol

Reactant: C/C=C1/C(S)=NCC1C
Product: C/C=C\C(C)CN=C=S
Reaction energy: 3.7 ± 0.6 kcal/mol

Reactant: C/C=C1/C(S)=NCC1C
Product: CCC1=C(S)N=CC1C
Reaction energy: 3.8 ± 0.6 kcal/mol

Reactant: C/C=C1/C(S)=NCC1C
Product: C.C=CC1=CCN=C1S
Reaction energy: 19.8 ± 0.6 kcal/mol

Reactant: C/C=C1/C(S)=NCC1C
Product: C=CC1=C(S)NCC1C
Reaction energy: 9.0 ± 0.6 kcal/mol

Reactant: CC(Br)(CO)CC=N
Product: C[C@]1(Br)CO[C@H](N)C1
Reaction energy: -8.8 ± 0.6 kcal/mol

Reactant: CC(Br)(CO)CC=N
Product: C[C@]1(Br)CO[C@@H](N)C1
Reaction energy: -8.8 ± 0.6 kcal/mol

Reactant: CC(Br)(CO)CC=N
Product: Br.C/C(=C\O)CC=N
Reaction energy: 21.3 ± 0.6 kcal/mol

Reactant: CC(Br)(CO)CC=N
Product: Br.C/C(=C/O)CC=N
Reaction energy: 18.1 ± 0.6 kcal/mol

Reactant: CC(Br)(CO)CC=N
Product: Br.C/C(=C/C=N)CO
Reaction energy: 19.1 ± 0.6 kcal/mol

Reactant: CC(Br)(CO)CC=N
Product: Br.CC(C=O)CC=N
Reaction energy: 13.0 ± 0.6 kcal/mol

Reactant: CC(Br)(CO)CC=N
Product: CC(Br)(/C=C/N)CO
Reaction energy: 1.1 ± 0.6 kcal/mol

Reactant: CC(Br)(CO)CC=N
Product: CC(C)(Br)CO.[C-]#[NH+]
Reaction energy: 22.9 ± 0.6 kcal/mol

Reactant: CC(Br)(CO)CC=N
Product: C=O.CC(Br)CC=N
Reaction energy: 22.3 ± 0.6 kcal/mol

Reactant: CC(Br)(CO)CC=N
Product: C#N.CC(C)(Br)CO
Reaction energy: 7.6 ± 0.6 kcal/mol

Reactant: CC1(C)CO[C@H]1[C@@H](O)CF
Product: C=O.CC(C)=CC(O)CF
Reaction energy: 12.4 ± 0.7 kcal/mol

Reactant: CC1(C)CO[C@H]1[C@@H](O)CF
Product: C=C(C)C.O=CC(O)CF
Reaction energy: 6.2 ± 0.7 kcal/mol

Reactant: CC1(C)CO[C@H]1[C@@H](O)CF
Product: CC1(C)COC1/C=C/F.O
Reaction energy: 14.6 ± 0.7 kcal/mol

Reactant: CC1(C)CO[C@H]1[C@@H](O)CF
Product: CC1(C)COC1.O=CCF
Reaction energy: 22.5 ± 0.7 kcal/mol

Reactant: CC1(C)CO[C@H]1[C@@H](O)CF
Product: CC1(C)COC1C=O.CF
Reaction energy: 19.4 ± 0.7 kcal/mol

Reactant: BC.O=C=NCC(F)F
Product: CBO/C=N/CC(F)F
Reaction energy: -41.7 ± 0.6 kcal/mol

Reactant: BC.O=C=NCC(F)F
Product: CBF.O=C=NCCF
Reaction energy: -48.5 ± 0.6 kcal/mol

Reactant: BC.O=C=NCC(F)F
Product: BCC(=O)NCC(F)F
Reaction energy: -19.7 ± 0.6 kcal/mol

Reactant: C=CCCN=C=O.CS
Product: CSCCCCN=C=O
Reaction energy: -22.7 ± 0.6 kcal/mol

Reactant: [N-]=[N+]=N/C=C/c1ccco1
Product: C1=NC1c1ccco1.N#N
Reaction energy: -22.4 ± 0.7 kcal/mol

Reactant: [N-]=[N+]=N/C=C/c1ccco1
Product: C1=NN=NC1c1ccco1
Reaction energy: -0.5 ± 0.7 kcal/mol

Reactant: C1=CCC=C1.O=C=NCc1cccs1
Product: O=C=NCC1=C[C@H]2[C@@H](S1)[C@H]1C=C[C@@H]2C1
Reaction energy: -12.4 ± 1.0 kcal/mol